NCC1=CC(=O)OC1=O with 12 partners: lowest computed barriers found (gas phase, no zero-point energy; relative to separate molecules; ±4 kJ/mol)

| partner | products | barrier (kJ/mol) | reaction energy (kJ/mol) |
|---|---|---|---|
| methylborane | CB[C@@H]1C(=O)OC(=O)[C@H]1CN | -1 | -135 |
| ozone | NC[C@@]12OOO[C@@H]1C(=O)OC2=O | 25 | -197 |
| formic acid | NCC1=CC(=O)OC1(O)OC=O | 68 | -2 |
| vinyl alcohol | NCC1=CC(O)(CC=O)OC1=O | 83 | -66 |
| 2-methoxybutadiene | COC1=CCOC2(C1)OC(=O)C=C2CN | 107 | -70 |
| dimethylamine | CN(C)C1(O)OC(=O)C=C1CN | 119 | -29 |
| methyl vinyl ether | CO[C@@H](C)[C@@H]1C(=O)OC(=O)/C1=C\N | 127 | -149 |
| nitric acid | NC[C@@]12ON(O)O[C@@H]1C(=O)OC2=O | 136 | -7 |
| hydrogen peroxide | NC/C(=C/C(=O)O)C(=O)OO | 154 | -49 |
| acetic acid | CC(=O)O[C@@H]1C(=O)OC(=O)[C@H]1CN | 154 | -41 |
| hydrogen fluoride | NCC1=CC(O)(F)OC1=O | 158 | -7 |
| phosphaethene | NCC12C=C(OPC1)OC2=O | 165 | +81 |